Calculated reactions, lowest barriers found (gas phase, electronic energies; relative to separate molecules; machine-learned potential, ±0.9 kcal/mol)

Reactant: C=COC.CC(=O)OP(=O)(O)O
Product: COC(C)OP(=O)(O)OC(C)=O
Barrier: 24.4 kcal/mol
Reaction energy: -20.1 kcal/mol

Reactant: C=COC.CC(=O)OP(=O)(O)O
Product: COCCOP(=O)(O)OC(C)=O
Barrier: 44.0 kcal/mol
Reaction energy: -8.9 kcal/mol

---

Reactant: C=CCC(=O)OP(=O)(O)O.C=COC
Product: C=CCC(=O)OP(=O)(O)OC(C)OC
Barrier: 20.1 kcal/mol
Reaction energy: -20.0 kcal/mol

---

Reactant: C#CCCC(=O)OP(=O)(O)O.O=[N+]([O-])O
Product: O=C(CCC1=CON(O)O1)OP(=O)(O)O
Barrier: 25.1 kcal/mol
Reaction energy: -26.0 kcal/mol